Retro-[4+2] cycloaddition: 10 computed examples (gas phase, no zero-point energy; products apart; closed-shell steps only)

reaction energy in kJ/mol
ClC1=C2ONCC12 | C=N.O=C1C=C1Cl | -180 ± 2
OOC1COC=C=N1 | C=COO.N#CC=O | -109 ± 2
CCC1OC=CCO1 | C=CC=O.CCC=O | 61 ± 1
NC1=CCC=NS1 | C#N.C=CC(N)=S | 29 ± 2
CCC1C=NC(=O)OC1 | C=O.CC/C=C/N=C=O | 110 ± 3
FC(Cl)OC1=NNCCO1 | C=C.N=NC(=O)OC(F)Cl | 111 ± 3
CC1=CCCOC1(C)ON | C=C/C(C)=C(\C)ON.C=O | 160 ± 3
CC1=C(F)C(F)CSC1=O | C=S.CC(=C=O)/C(F)=C/F | 265 ± 3
C=C1N=NCC(=O)C1C | C=C=NN=C.CC=C=O | 206 ± 3
CC1C=CSC(Br)=C1N | C#C.C/C=C(/N)C(=S)Br | 254 ± 3